Computed reactions, easiest found (electronic energies, gas phase; reactants and products apart; ±0.8 kcal/mol)

reaction, reaction energy, barrier (kcal/mol)
CNCC(C)N.OC12CN1C2 -> CNCC(C)N.O=C1CNC1 | -29 | 10